Loss of hydrogen fluoride, calculated reaction energy and barrier (gas phase, electronic energies; products apart; closed-shell steps only; from a machine-learned potential, ±0.03 eV)

reaction energy, barrier in eV
FC/C=N/SC#CCl | C=C=NSC#CCl.F | 0.89 | 3.55
C[C@H](CO)[C@@](C)(O)F | CC(=O)C(C)CO.F | 0.43 | 1.73
C=C(C)[C@]1(Cl)OC[C@H](F)O1 | C=C(C)C1(Cl)OC=CO1.F | 0.87 | 2.82
C#C[C@H](O)[C@@H](F)CC | C#CC(O)/C=C/C.F | 0.65 | 2.65
CCSC(F)(Cl)CCF | CCS/C(Cl)=C/CF.F | 0.56 | 2.53
C[C@](N)(F)[C@@H](S)CCCl | C/C(N)=C(/S)CCCl.F | 0.70 | 1.87
C[C@H]1OC[C@@H](CF)N1C | C=C1COC(C)N1C.F | 0.29 | 2.90